Computed reactions, easiest found (electronic energies, gas phase; reactants and products apart; closed-shell steps only; machine-learned potential)

Reactions of C=C(N)C(C)(N)NCC
- CCNC(C)(N)C(C)=N: barrier 66.5 ± 0.6 kcal/mol   reaction energy -3.9 ± 0.6 kcal/mol  ([1,3] hydrogen shift)
- C=C(N)C(=C)N.CCN: barrier 66.6 ± 0.6 kcal/mol   reaction energy 16.4 ± 0.6 kcal/mol
- [CH-]=C([NH3+])C(C)(N)NCC: barrier 74.6 ± 0.7 kcal/mol   reaction energy 65.4 ± 0.6 kcal/mol  ([1,3] hydrogen shift)

Reactions of CC[C@@H]1S[C@@H]1S.[O-]c1p[n+]#cn1Cl
- CC[C@@H]1S[C@@H]1Sp1ncn(Cl)c1=O: barrier 2.0 ± 2.2 kcal/mol   reaction energy -88.4 ± 2.3 kcal/mol  (addition)

Reactions of N/C=C/C(=C\N)CN
- N=C/C(=C\CN)CN: barrier 36.4 ± 0.6 kcal/mol   reaction energy 5.2 ± 0.6 kcal/mol  ([1,5] hydrogen shift)
- N=C[C@@]1(CN)C[C@@H]1N: barrier 51.9 ± 0.6 kcal/mol   reaction energy 8.9 ± 0.6 kcal/mol
- NC/C=C1/[C@@H](N)[C@H]1N: barrier 68.7 ± 0.6 kcal/mol   reaction energy 28.9 ± 0.6 kcal/mol
- N/C=C(\[C-]=C\[NH3+])CN: barrier 68.9 ± 0.6 kcal/mol   reaction energy 63.5 ± 0.6 kcal/mol  ([1,3] hydrogen shift)
- NCC1=CC(N)NC1: barrier 69.1 ± 0.6 kcal/mol   reaction energy -4.1 ± 0.6 kcal/mol
- N/C=C/C1(CN)CN1: barrier 76.3 ± 2.1 kcal/mol   reaction energy 16.1 ± 0.6 kcal/mol

Reactions of CCC1C=CO1.N#CN1CSC1
- CCC1(C(=N)N2CSC2)C=CO1: barrier 85.7 ± 0.8 kcal/mol   reaction energy -23.7 ± 0.8 kcal/mol  (addition)

Reactions of CON(C)C(C)C=N
- C/N=C(\C)C=N.CO: barrier 55.1 ± 0.6 kcal/mol   reaction energy -23.2 ± 0.6 kcal/mol  (loss of methanol)
- C/C=C\N.C=NOC: barrier 56.3 ± 0.7 kcal/mol   reaction energy 10.8 ± 0.6 kcal/mol
- C/N=C(/C)C=N.CO: barrier 57.9 ± 0.6 kcal/mol   reaction energy -19.3 ± 0.6 kcal/mol  (loss of methanol)
- COC(C=N)N(C)C: barrier 88.2 ± 0.7 kcal/mol   reaction energy -25.1 ± 0.6 kcal/mol

Reactions of C=C(OC(C)C)SPS
- C/C(OC(C)C)=[S+]\P[S-]: barrier 13.0 ± 0.6 kcal/mol   reaction energy 6.4 ± 0.6 kcal/mol  ([1,5] hydrogen shift)
- C=CC.CC(=O)SPS: barrier 39.5 ± 0.6 kcal/mol   reaction energy -0.6 ± 0.6 kcal/mol  (loss of propene)
- C=C(S)OC(C)C.P=S: barrier 41.6 ± 0.6 kcal/mol   reaction energy 32.9 ± 0.6 kcal/mol
- CC(C)CC(=O)SPS: barrier 67.0 ± 2.1 kcal/mol   reaction energy -25.6 ± 0.6 kcal/mol  ([1,3] shift of a group)

Reactions of CO[C@@H]1OC(=O)C[C@@H]1N
- COC1C=CC(=O)O1.N: barrier 56.5 ± 0.6 kcal/mol   reaction energy 16.3 ± 0.6 kcal/mol  (loss of ammonia)
- CO[C@H](O)[C@@H]1CC(=O)N1: barrier 62.0 ± 0.6 kcal/mol   reaction energy 13.9 ± 0.6 kcal/mol
- CO/C=C(/N)CC(=O)O: barrier 69.3 ± 0.6 kcal/mol   reaction energy 11.2 ± 0.6 kcal/mol
- COC(=O)C(N)CC=O: barrier 79.8 ± 0.7 kcal/mol   reaction energy 4.2 ± 0.6 kcal/mol
- CO[C@H](O)[C@@H](N)C=C=O: barrier 79.9 ± 0.6 kcal/mol   reaction energy 29.2 ± 0.6 kcal/mol
- CO[C@@H]1OC(O)=C[C@@H]1N: barrier 83.2 ± 0.6 kcal/mol   reaction energy 25.4 ± 0.6 kcal/mol  ([1,3] hydrogen shift)
- N[C@H]1CC(=O)CO[C@@H]1O: barrier 90.6 ± 0.6 kcal/mol   reaction energy 8.1 ± 0.6 kcal/mol
- COC(=O)CC(N)C=O: barrier 100.2 ± 0.6 kcal/mol   reaction energy 4.0 ± 0.6 kcal/mol
- COC(C=N)OC(C)=O: barrier 103.2 ± 0.6 kcal/mol   reaction energy 16.0 ± 0.6 kcal/mol

Reactions of C=C(F)N=O.O[C@@H]1C[C@@H]1Br
- O/N=C(/F)C[C@]1(Br)C[C@H]1O: barrier 37.8 ± 0.7 kcal/mol   reaction energy -42.7 ± 0.7 kcal/mol  (addition)
- O/N=C(/F)C[C@H]1[C@@H](O)[C@H]1Br: barrier 38.0 ± 0.7 kcal/mol   reaction energy -41.7 ± 0.7 kcal/mol  (addition)
- O=N[C@]1(F)C[C@@H](Br)C[C@H]1O: barrier 45.8 ± 0.7 kcal/mol   reaction energy -53.9 ± 0.7 kcal/mol
- O/N=C(\F)CO[C@@H]1C[C@@H]1Br: barrier 50.7 ± 0.7 kcal/mol   reaction energy -31.6 ± 0.7 kcal/mol  (addition)
- C[C@@](F)(N=O)O[C@@H]1C[C@@H]1Br: barrier 53.6 ± 0.7 kcal/mol   reaction energy -24.4 ± 0.7 kcal/mol  (addition)

Reactions of C=C(Cl)/N=C\N.N#CC1=CS1
- N#C[C-]1C2CC(Cl)(/N=C\N)[S+]12: barrier 5.1 ± 0.8 kcal/mol   reaction energy -19.3 ± 0.8 kcal/mol  ([2+2] cycloaddition)

Reactions of CP[SiH2]C1NCON1CSN
- CPC1NCON(CSN)[SiH2]1: barrier 42.1 ± 0.8 kcal/mol   reaction energy -14.3 ± 0.8 kcal/mol
- CP[SiH2]C1NCOCN1SN: barrier 54.0 ± 0.8 kcal/mol   reaction energy -32.5 ± 0.8 kcal/mol
- CP[SiH2]C(/N=C/SN)NCO: barrier 55.7 ± 0.8 kcal/mol   reaction energy -33.1 ± 0.8 kcal/mol
- C=NC([SiH2]PC)N(O)CSN: barrier 69.3 ± 0.8 kcal/mol   reaction energy 6.9 ± 0.8 kcal/mol

Reactions of FC12CC(=S)P1C=N2
- FC1=NC=PC(=S)C1: barrier 26.9 ± 2.1 kcal/mol   reaction energy -24.6 ± 0.6 kcal/mol  (ring opening)
- C=C1SC2N=C(F)P12: barrier 38.9 ± 0.6 kcal/mol   reaction energy -8.0 ± 0.6 kcal/mol  ([3,3] sigmatropic shift)
- FC12CC(=S)N1C=P2: barrier 46.3 ± 2.1 kcal/mol   reaction energy 7.5 ± 0.6 kcal/mol  ([1,3] shift of a group)
- C#N.FC1=PC(=S)C1: barrier 51.4 ± 2.1 kcal/mol   reaction energy 6.3 ± 0.6 kcal/mol  (retro-[2+2] cycloaddition)
- C=C=S.FC1=PC=N1: barrier 59.6 ± 0.6 kcal/mol   reaction energy 54.3 ± 0.6 kcal/mol  (retro-[2+2] cycloaddition)

Reactions of C=N[C@@H](O)C(=S)[C@@H](O)F
- C=NC(O)C(=S)C=O.F: barrier 30.8 ± 0.6 kcal/mol   reaction energy 14.8 ± 0.6 kcal/mol  (loss of hydrogen fluoride)
- OC1=NCS[C@@H]1[C@@H](O)F: barrier 44.4 ± 0.6 kcal/mol   reaction energy -28.5 ± 0.6 kcal/mol
- O[C@@H](F)[C@@]1(O)C=NCS1: barrier 46.8 ± 0.6 kcal/mol   reaction energy -16.3 ± 0.6 kcal/mol
- C=N.O=CC(=S)C(O)F: barrier 51.6 ± 0.6 kcal/mol   reaction energy 21.1 ± 0.6 kcal/mol
- C=N[C@H]1O[C@]1(S)[C@@H](O)F: barrier 57.8 ± 0.7 kcal/mol   reaction energy 15.2 ± 0.6 kcal/mol
- C#N.O/C=C(\S)C(O)F: barrier 62.2 ± 0.9 kcal/mol   reaction energy 5.2 ± 0.6 kcal/mol  (loss of hydrogen cyanide)